Retro-[2+2] cycloaddition, calculated (electronic energies, gas phase; products apart; closed-shell steps only; from a machine-learned potential, ±3 kJ/mol)

reaction energy in kJ/mol
CN(C)C1CC(=O)N1>>C=C=O.CN(C)C=N  101
N#Cc1ccc(C2CC(=O)N2)cc1>>C=Cc1ccc(C#N)cc1.N=C=O  37
O=C1N[C@@H](c2ccccc2)[C@H]1C(F)F>>FC(F)/C=C\c1ccccc1.N=C=O  37
C=C(C)[C@@H]1NC(=O)[C@H]1Cl>>C=C(C)/C=C/Cl.N=C=O  24
CC(=O)CC1CC(=O)N1>>C=CCC(C)=O.N=C=O  57
N#CC1CC(=O)N1>>C=C=O.N#CC=N  148
O=C1NCC1c1ccccc1>>C=Cc1ccccc1.N=C=O  32
Cc1ccc(C2CC(=O)N2)cc1>>C=C=O.Cc1ccc(C=N)cc1  132
O=C1CC(c2cccs2)N1>>C=C=O.N=Cc1cccs1  135
C=CC[C@@H]1NC(=O)[C@H]1C(F)(F)F>>C=CC/C=C/C(F)(F)F.N=C=O  46
O=C1NCC1C1CCC1>>C=CC1CCC1.N=C=O  45
O=C1N[C@@H](C(F)F)[C@H]1F>>F/C=C\C(F)F.N=C=O  30
O=C1N[C@@H](CF)[C@H]1S>>N=CCF.O=C=CS  152
O=C1N[C@@H]([C@@H]2CO2)[C@@H]1Cl>>N=CC1CO1.O=C=CCl  177
CC(C)[C@@H]1C(=O)N[C@H]1[SiH3]>>CC(C)C=C=O.N=C[SiH3]  167